Computed reactions and their energies (gas phase, no zero-point energy; reactants and products apart; ±0.6 kcal/mol)

**NCCC(=C=O)C1=CC1**
1. O=C1NCCC1C1=CC1; energy change -30 kcal/mol
2. NCCC(C=O)=C1C=C1; energy change 0 kcal/mol  ([1,5] hydrogen shift)
3. C=N.CC(=C=O)C1=CC1; energy change 23 kcal/mol

**CNCOCC(C)O**
1. C=NC.CC(O)CO; energy change 16 kcal/mol
2. C=CCOCNC.O; energy change 20 kcal/mol  (loss of water)
3. C.CNCOCC=O; energy change 16 kcal/mol  (loss of methane)
4. CC=O.CNCOC; energy change 18 kcal/mol  (loss of acetaldehyde)

**C=C=C1[OH+][BH2-]CC1CC**
1. C=C=CC(CC)CBO; energy change -45 kcal/mol
2. C=C=C(/C=C\C)[OH+][BH2-]C; energy change 18 kcal/mol

**CC#CN(C)P.N=c1ocno1**
1. C=C=C(N(C)P)C1(N)OC=NO1; energy change -13 kcal/mol  (addition)
2. CC1=C(N(C)P)OC(=N)OC=N1; energy change -60 kcal/mol
3. CC#CN(C)PC1NOC(=N)O1; energy change -10 kcal/mol  (addition)

**CC#CC1(C2=CO2)OC=CO1**
1. CC#CC1=C(C=O)OC=CO1; energy change -82 kcal/mol

**NCC1(Cl)NSC(=S)O1**
1. Cl.NCc1nsc(=S)o1; energy change 2 kcal/mol  (loss of hydrogen chloride)

**C[C@H]1C(=O)[C@@](C)(Cl)C[C@H]1C**
1. CC1=C[C@@H](C)[C@@H](C)C1=O.Cl; energy change 10 kcal/mol  (loss of hydrogen chloride)
2. C=C1C[C@@H](C)[C@@H](C)C1=O.Cl; energy change 17 kcal/mol  (loss of hydrogen chloride)
3. C=CCC(C)(Cl)/C(O)=C/C; energy change 28 kcal/mol
4. C=C(Cl)C[C@@H](C)[C@@H](C)C=O; energy change 23 kcal/mol

**C/C=C(\O)C1=CCC1**
1. C=CC(=C)/C(O)=C/C; energy change -6 kcal/mol  (ring opening)
2. C[C@H]1C(O)=C2CC[C@@H]21; energy change 31 kcal/mol  (ring closure (ring of 4))
3. CCC(=O)C1=CCC1; energy change -9 kcal/mol  ([1,3] hydrogen shift)
4. C=CC(O)=C1CCC1; energy change 1 kcal/mol  ([1,5] hydrogen shift)